Isomers, calculated energies in kJ/mol (gas phase, electronic energies; best shapes found; machine-learned potential, ±2 kJ/mol)

CC1=NCC(F)C1  0
C=N/C(C)=C\CF  108
CC1=NCC1CF  110
C=N/C(C)=C/CF  112
C=C1NCC1CF  132